Computed barriers for different R in [R]C1=CCC1 with hydrogen bromide (addition) (electronic energies, gas phase; relative to separate molecules; lowest routes found; machine-learned potential, ±0.6 kcal/mol)

R = ethyl: Br.CCC1=CCC1 → CC[C@H]1CC[C@@H]1Br

barrier, kcal/mol
Br.C[Si](C)(C)C1=CCC1 → C[Si](C)(C)[C@H]1CC[C@@H]1Br: 27
Br.CC(=O)CC1=CCC1 → CC(=O)C[C@H]1CC[C@@H]1Br: 29
Br.[SiH3]C1=CCC1 → [SiH3][C@H]1CC[C@@H]1Br: 30
Br.CC(C)(C)C1=CCC1 → CC(C)(C)[C@H]1CC[C@@H]1Br: 31
Br.COCC1=CCC1 → COC[C@H]1CC[C@@H]1Br: 31
Br.CCC1=CCC1 → CC[C@H]1CC[C@@H]1Br: 31
Br.C1=CCC1 → BrC1CCC1: 32
Br.OCC1=CCC1 → OC[C@H]1CC[C@@H]1Br: 32
Br.C#CCC1=CCC1 → C#CC[C@H]1CC[C@@H]1Br: 33
Br.OCCC1=CCC1 → OCC[C@H]1CC[C@@H]1Br: 33
Br.COC(=O)C1=CCC1 → COC(=O)[C@H]1CC[C@@H]1Br: 34
Br.Fc1ccc(C2=CCC2)cc1 → Fc1ccc([C@H]2CC[C@@H]2Br)cc1: 34
Br.N#CCC1=CCC1 → N#CC[C@H]1CC[C@@H]1Br: 34
Br.O=C(O)C1=CCC1 → O=C(O)[C@H]1CC[C@@H]1Br: 35
Br.C1=C(c2ccncc2)CC1 → Br[C@H]1CC[C@@H]1c1ccncc1: 35
Br.C=CC1=CCC1 → C=C[C@H]1CC[C@@H]1Br: 35
Br.N#Cc1ccc(C2=CCC2)cc1 → N#Cc1ccc([C@H]2CC[C@@H]2Br)cc1: 35
Br.CC(=O)OC1=CCC1 → CC(=O)O[C@H]1CC[C@@H]1Br: 36
Br.O=[N+]([O-])C1=CCC1 → O=[N+]([O-])[C@H]1CC[C@@H]1Br: 38
Br.N#CC1=CCC1 → N#C[C@H]1CC[C@@H]1Br: 39